Computed activation energies (gas phase, electronic energies; relative to separate molecules; closed-shell steps only; from a machine-learned potential)

reaction, barrier (kcal/mol)
C=CC(=C)OC.O=C1C=C(S)C(=O)N1 -> C=C[C@@](C)(OC)[C@@H]1C(=O)NC(=O)C1=S | 16.3 ± 1.0
C=CC(=C)OC.O=C1C=C(S)C(=O)N1 -> C=C(OC)[C@@H](C)[C@@H]1C(=O)NC(=O)C1=S | 20.0 ± 1.0
C/C=C(\SS)C1CC1 -> CC(S)C(=S)C1CC1 | 50.2 ± 2.1
C/C=C(\SS)C1CC1 -> C=CC(=S)C1CC1.S | 51.4 ± 0.6
C/C=C(\SS)C1CC1 -> CCC1(C2CC2)SS1 | 52.7 ± 0.6
C/C=C(\SS)C1CC1 -> CC1CCC=C1SS | 53.9 ± 2.1
C/C=C(\SS)C1CC1 -> C=C/C=C(\CC)SS | 82.1 ± 2.1
C=P.COC(=O)C1=CC(=O)NC1=O -> COC1=C2C(=O)NC(=O)C2CPO1 | 12.6 ± 0.9
C=P.COC(=O)C1=CC(=O)NC1=O -> COC(=O)C1=CC(=O)N=C1OPC | 23.5 ± 0.9
C=P.COC(=O)C1=CC(=O)NC1=O -> COC(=O)C1=CC(OPC)=NC1=O | 24.1 ± 0.9
C=P.COC(=O)C1=CC(=O)NC1=O -> C=[PH+]Oc1[nH]c([O-])cc1C(=O)OC | 37.1 ± 2.2
C=P.COC(=O)C1=CC(=O)NC1=O -> COC(=O)C12C=C(NC1=O)OPC2 | 40.6 ± 0.9
C=P.COC(=O)C1=CC(=O)NC1=O -> C=PC(C=C=O)(C(N)=O)C(=O)OC | 62.6 ± 2.2
N=C=NC[SiH3] -> [SiH3]NC1=NC1 | 51.5 ± 0.4
N=C=NC[SiH3] -> N=CN1C[SiH2]1 | 55.2 ± 0.3
N=C=NC[SiH3] -> C=[SiH2].N#CN | 59.5 ± 0.3
N=C=NC[SiH3] -> [C-]#[N+]C[SiH2]N | 65.0 ± 2.0
N=C=NC[SiH3] -> C[SiH2]N=C=N | 68.7 ± 0.4
N=C=NC[SiH3] -> C=NC#N.[SiH4] | 74.3 ± 0.3
N=C=NC[SiH3] -> N#C/N=C\[SiH3].[H][H] | 79.3 ± 0.4
N=C=NC[SiH3] -> N=C/N=C\[SiH3] | 79.7 ± 0.4
C#CC(O)=S.C1=COC=CN=1 -> OC([S-])=C=Cc1c[o+]ccn1 | 1.7 ± 0.8
C#CC(O)=S.C1=COC=CN=1 -> OC1=C=C[C@@H]2N=C=CO[C@@H]2S1 | 35.1 ± 0.9
C/C=N/CON.CC(C)ON -> CC(NCON)NOC(C)C | 46.0 ± 0.8
C/C=N/CON.CC(C)ON -> CC(NCON)C(C)(C)ON | 81.8 ± 0.8